Calculated reactions, lowest barriers found (electronic energies, gas phase; reactants and products apart; closed-shell steps only; from a machine-learned potential)

product, barrier, reaction energy (kcal/mol)

Reactions of CC(=O)C(=N)[C@@]1(O)N[C@H]1C
CC(=O)C(=N)C(=O)C(C)N	38.8 ± 0.7	-17.7 ± 0.7
CC(=O)C(=N)C1=NC1C.O	62.6 ± 0.7	22.4 ± 0.7
CC(=O)C(=N)C1=C(C)N1.O	86.7 ± 0.8	49.5 ± 0.7

* * *

Reactions of CO[C@@]1(C)CC=CC[C@]1(C)O
C=CCCC(C)(OC)C(C)=O	59.6 ± 0.4	13.3 ± 0.5
C=C1CC=CCC1(C)O.CO	69.1 ± 0.5	19.0 ± 0.4
COC1(C)CC=CC=C1C.O	71.6 ± 0.5	11.6 ± 0.4
CO[C@@]1(C)CC[C@H]2C[C@]1(C)O2	78.3 ± 0.5	12.5 ± 0.5
C.COC1(C)CC=CCC1=O	86.8 ± 0.5	10.3 ± 0.4
C.COC1=CC=CCC1(C)O	95.5 ± 2.0	14.5 ± 0.4

* * *

Reactions of C=NC1=C(Br)CSCP1C
CP1CSCC2(Br)CN=C12	41.2 ± 0.8	2.1 ± 0.7
C=N/C(=P\C)C(=C)Br.C=S	49.3 ± 0.7	48.9 ± 0.7
C/N=C1\C(Br)=CSCP1C	63.9 ± 0.8	0.1 ± 0.7
C=PCSCC(Br)=C=NC	64.4 ± 0.8	36.3 ± 0.7
C=NC1=P(C)=CSCC1Br	67.5 ± 0.9	30.3 ± 0.7

* * *

Reactions of CC#CC1=NSC=C=N1
CC#CC#N.N#CC=S	12.6 ± 0.6	-21.1 ± 0.6
C=C=C=C1N=[S+]C=C[N-]1	72.3 ± 0.6	8.2 ± 2.2
CC#CC1=NC#CSN1	85.4 ± 0.7	36.1 ± 0.7

* * *

Reactions of C=CC(P)=C=C(C)P
CC(=P)C1=C(P)C1C	40.9 ± 0.6	10.7 ± 0.6
C=C/C(P)=C\C(C)=P	44.1 ± 0.6	-11.1 ± 0.6
C=CC(=P)/C=C(\C)P	46.0 ± 0.6	-11.4 ± 0.6
C/C=C1\P\C1=C(\C)P	51.0 ± 2.1	-0.8 ± 0.6
C=CC(P)C1=C(C)P1	68.2 ± 0.6	2.9 ± 0.6
C=C/C(P)=C\C(=C)P	69.3 ± 0.6	-8.1 ± 0.6

* * *

Reactions of CC/C(Cl)=C(/CO)NC
CC[C@@H](Cl)[C@]1(NC)CO1	51.1 ± 0.6	7.5 ± 0.6
CCC(Cl)/C(CO)=N/C	58.7 ± 0.7	-4.5 ± 0.6
C.C=C(Cl)/C(CO)=N/C	67.8 ± 0.6	18.9 ± 0.6
C=C(NC)C(O)(Cl)CC	70.9 ± 0.7	-11.0 ± 0.6
C=C(NC)/C(Cl)=C/C.O	85.4 ± 0.6	5.6 ± 0.6
C=O.CC/C(Cl)=C\NC	98.9 ± 0.6	19.6 ± 0.6

* * *

Reactions of CC(F)(Cl)CO.N=NC(=O)CO
[O-]/C(CO)=N\[NH2+]CC(F)(Cl)CO	45.5 ± 2.2	-17.0 ± 0.8
C[C@@](F)(Cl)[C@H](O)N/N=C(\O)CO	53.5 ± 0.8	-27.5 ± 0.8
CC(F)(Cl)COC(=O)CO.N=N	58.6 ± 0.9	-9.1 ± 0.8

* * *

Reactions of FCC12C=C1CNS2
C=NSC1(CF)C=C1	61.1 ± 0.6	3.8 ± 0.6